Loss of ammonia, calculated barrier and reaction energy (gas phase, electronic energies; products apart; closed-shell steps only; ±0.03 eV)

barrier, reaction energy in eV
CN[C@H](N)C[C@H](N)O → CNC(N)/C=C\O.N: 3.55, 0.95
CN[C@H](N)C[C@H](N)O → CN/C=C/C(N)O.N: 3.32, 0.76
CC(=O)C1(N)CCNC1 → CC(=O)C1=CCNC1.N: 2.82, 0.56
CCC(N)(N)CC → C/C=C(\N)CC.N: 3.03, 0.59
N[C@]12CCC[C@@H]1CCN2 → C1CC2=NCCC2C1.N: 2.46, 0.04
C/C=C(\N)C(N)(Cl)CC → C=C/C(N)=C(/Cl)CC.N: 3.60, 0.84